Calculated reactions, lowest barriers found (gas phase, electronic energies; products apart; closed-shell steps only; from a machine-learned potential, ±0.6 kcal/mol)

**CC(=O)[C@H]1NC(=S)N=C[C@H]1N**

| product | barrier (kcal/mol) | reaction energy (kcal/mol) |
|---|---|---|
| CC(=O)C1=[NH+]C([S-])=NCC1N | 56.3 | 23.4 |
| C[C@@]12O[C@@H]3N=C(N[C@H]1[C@@H]3N)S2 | 61.2 | 57.4 |
| CC(=O)[C@H]1NC(=S)N[C@H]2N[C@H]21 | 62.6 | 3.3 |
| CC(=O)C1NC(S)=NC=C1N | 69.1 | -0.5 |
| CC(=O)[C@@H](N)[C@H]1C=NC(=S)N1 | 69.6 | -1.8 |

**COC(O)(CO)C(=O)Cl**

| product | barrier (kcal/mol) | reaction energy (kcal/mol) |
|---|---|---|
| COC(=O)CO.Cl.[C-]#[O+] | 25.6 | 0.1 |
| C=O.CO/C(O)=C(\O)Cl | 51.1 | 43.9 |
| CO[C@]1(O)CO[C@@]1(O)Cl | 59.3 | 17.5 |
| CO.O=C(Cl)C(=O)CO | 74.3 | 17.0 |

**C=C=C(CC)C(C)SF**

| product | barrier (kcal/mol) | reaction energy (kcal/mol) |
|---|---|---|
| C=C=C(C=C)CC.FS | 51.9 | 26.8 |
| C=C=C(CC)C(C)=S.F | 52.8 | -7.9 |
| C=CSF.CC#CCC | 56.2 | 24.1 |
| C=C.CC#CC(C)SF | 58.9 | 27.7 |
| C=C=C(CC)SC(C)F | 62.1 | -11.6 |
| C#C/C(=C\C)CC.FS | 62.7 | 26.1 |

**OC1(S)CCCO1**

| product | barrier (kcal/mol) | reaction energy (kcal/mol) |
|---|---|---|
| O=C1CCCO1.S | 31.6 | -3.2 |
| OCCCC(O)=S | 31.8 | 0.1 |
| O.S=C1CCCO1 | 38.9 | 4.8 |
| O=C(S)CCCO | 39.0 | -2.7 |
| OC1=CCCO1.S | 44.8 | 21.6 |
| CCCOC(O)=S | 72.6 | -4.7 |